Calculated barriers (electronic energies, gas phase)

CN/N=C(CS)/C(=N/[OH:2])[BH:1]C>>CN/N=C(\CS)C1=N[OH+:2][BH-:1]1C
formed B1–O2
barrier 12 ± 3 kJ/mol

CBC(/C(C[SH:2])=N/NC)=[N:1]\O>>CB/C(=C(C[S-:2])\N=[NH+]\C)[NH:1]O
broken S2–H3; formed N1–H3
barrier 233 ± 9 kJ/mol